Calculated reaction energies (electronic energies, gas phase; reactants and products apart; closed-shell steps only; machine-learned potential, ±3 kJ/mol)

# CCCC(C)(O)C=C=S
  C#CS.CCCC(C)=O   ΔE = 109 kJ/mol
  C[C@@H]1C[C@](C)(O)C=C1S   ΔE = -84 kJ/mol
  C#CS.C=C(O)CCC   ΔE = 157 kJ/mol
  CCCC(C)=C=C=S.O   ΔE = 79 kJ/mol  (loss of water)
  CCCC(C)(O)C#CS   ΔE = 61 kJ/mol
  C=C(C=C=S)CCC.O   ΔE = 46 kJ/mol  (loss of water)
  CC/C=C(\C)C=C=S.O   ΔE = 43 kJ/mol  (loss of water)
  C.CCCC(=O)C=C=S   ΔE = 14 kJ/mol  (loss of methane)
  CC(=O)C=C=S.CCC   ΔE = 24 kJ/mol

---

# C[C@@H]1N[C@@H](N)P1.Cc1[nH]cnc1Br
  CCNC(N)Pn1cnc(Br)c1C   ΔE = -103 kJ/mol

---

# CCC1(CN(O)C#CBr)CN1
  CC[C@@]12CN(O)[C][C@H](Br)[C@@H]1N2   ΔE = -110 kJ/mol
  CC/C(CN(O)C#CBr)=N\C   ΔE = -46 kJ/mol
  C#CBr.CCC1(CN=O)CN1   ΔE = 83 kJ/mol